Computed barriers and reaction energies (gas phase, electronic energies; products apart; closed-shell steps only)

CO[CH:1](OC)/C(C)=C\[NH:2][OH:3] → CO[C:1](OC)=C(C)C=[NH:2].[OH2:3] (loss of water): broken C1–H4, N2–O3; formed O3–H4; barrier 47 ± 2 kcal/mol, reaction energy -28 ± 1 kcal/mol

CC1C([CH3:1])=[C:2](C)P(=[OH+])=[C:3]1[S-:4] → C[C@H]1C(=[CH2:1])[C@@:2]2(C)P(O)[C@@:3]12[SH:4] (rearrangement): broken C1–H5; formed C2–C3, S4–H5; barrier 59 ± 1 kcal/mol, reaction energy 28 ± 1 kcal/mol

CC1=[C:1](C)[CH:2](C)C([S-])=P1=[OH+] → CC1=P(=[OH+])C([S-])=[C:2](C)[CH:1]1C ([1,5] hydrogen shift): broken C2–H3; formed C1–H3; barrier 59 ± 2 kcal/mol, reaction energy 41 ± 2 kcal/mol

CC1=[C:1](C)[P:2](=[OH+:3])=C([S-:4])C1C → C/C(C(C)C1=[P+:2]([O-:3])[S:4]1)=[CH:1]\C (rearrangement): broken C1–P2, O3–H5; formed C1–H5, P2–S4; barrier 63 ± 1 kcal/mol, reaction energy 19 ± 1 kcal/mol

CC1=C(C)P(=[OH+:1])=[C:2]([S-])C1C → CC1=C(C)P(#[O+:1])[C@@H:2]([S-])[C@H]1C (rearrangement): broken O1–H3; formed C2–H3; barrier 71 ± 2 kcal/mol, reaction energy 33 ± 2 kcal/mol

CC1=C([CH3:1])C(C)C([S-])=[P:2]1=[OH+:3] → CC1=[P:2]C(=S)C(C)C1=[CH2:1].[OH2:3] (loss of water): broken C1–H4, P2–O3; formed O3–H4; barrier 74 ± 1 kcal/mol, reaction energy 25 ± 1 kcal/mol